Isomers, calculated energies in kcal/mol (electronic energies, gas phase; best shapes found; ±0.6 kcal/mol)

isomer,energy
C/N=C1/SCC(O)B1N,0.0
CNC1=[S+]CC2O[B-]12N,5.0
C/N=C/SCC1OB1N,7.8
C[N+]#C[B-]1(N)SCC1O,23.8
C/N=C(\B=N)SCCO,32.0

isomer,energy
C/C=C/[C@H]1C[C@H]1N(C)C,0.0
CC=C=CC(C)N(C)C,7.0
CC=C=[C-]C(C)[NH+](C)C,58.2